Computed barriers for different R in [R]C1CO1 with fluoride (gas phase, no zero-point energy; relative to the pair in contact; lowest routes found)

R = allyl: C=CCC1CO1.[F-] → C=CCC(F)C[O-]

barrier, kJ/mol
C1CO1.[F-] → [O-]CCF: 32 ± 1
O=[N+]([O-])C1CO1.[F-] → O=[N+]([O-])C(F)C[O-]: 49 ± 2
COC1CO1.[F-] → COC(F)C[O-]: 49 ± 2
[F-].c1csc(C2CO2)c1 → [O-]CC(F)c1cccs1: 49 ± 3
C=C(C)C1CO1.[F-] → C=C(C)C(F)C[O-]: 54 ± 2
C1CC(C2CO2)C1.[F-] → [O-]CC(F)C1CCC1: 58 ± 2
C=CCC1CO1.[F-] → C=CCC(F)C[O-]: 60 ± 2
CCC1CO1.[F-] → CCC(F)C[O-]: 60 ± 2
N#Cc1ccc(C2CO2)cc1.[F-] → N#Cc1ccc(C(F)C[O-])cc1: 63 ± 4
CC(C)(C)C1CO1.[F-] → CC(C)(C)C(F)C[O-]: 76 ± 2
Nc1ccc(C2CO2)cc1.[F-] → Nc1ccc(C(F)C[O-])cc1: 78 ± 3
[F-].c1ccc(OC2CO2)cc1 → [O-]CC(F)Oc1ccccc1: 79 ± 3
ClC1CO1.[F-] → [O-]CC(F)Cl: 83 ± 1
CS(=O)C1CO1.[F-] → CS(=O)C(F)C[O-]: 92 ± 2